Lowest calculated barriers found (electronic energies, gas phase; products apart; machine-learned potential)

product, barrier, reaction energy (kcal/mol)

C=C(OC#CCl)C(=C)C(O)F
C=C=C(CC(Cl)=C=O)C(O)F	29.6 ± 0.8	-26.3 ± 0.8
C=C(C=O)C(=C)OC#CCl.F	43.1 ± 0.8	+7.5 ± 0.8
C=C=C(C)OC#CCl.O=CF	49.8 ± 0.8	+25.2 ± 0.8
C=C(C(=C)C(O)F)C(Cl)=C=O	55.4 ± 2.1	-42.4 ± 0.8
C=C1O/C(=C\Cl)OC(F)C1=C	56.0 ± 0.8	-39.5 ± 0.8
C=C1O[C][C@@H](Cl)O[C@@H](F)C1=C	62.3 ± 0.8	+16.5 ± 0.8
C=C(OC#CCl)[C@@]1(C)O[C@@H]1F	66.7 ± 0.8	+12.6 ± 0.8

* * *

CC1=C(C#N)C(F)C1
C=C(C)/C(C#N)=C/F	33.2 ± 0.6	-3.3 ± 0.6
CC1(F)CC=C1C#N	62.1 ± 0.6	+1.2 ± 0.6
CC1=CC=C1C#N.F	78.6 ± 0.6	+47.9 ± 0.6
C=C=C(C#N)C(C)F	81.8 ± 2.1	+10.3 ± 0.6
CC1=CC(F)C1=C=N	96.8 ± 0.6	+29.9 ± 0.6

* * *

C#CSC1(CS)CC1
[C]1CSCC2(CC2)S1	41.2 ± 0.6	+9.0 ± 0.6
C=[C-][S+]1SCC12CC2	43.0 ± 2.1	+25.8 ± 0.6
C=C=S.SC=C1CC1	47.9 ± 0.6	+19.9 ± 0.6
C=C1SCC2(CC2)S1	51.2 ± 2.1	-34.3 ± 0.6
C=C=S.SCC1=CC1	57.8 ± 0.6	+35.6 ± 0.6
C=C1CC1.S=C=CS	60.8 ± 0.6	+23.3 ± 0.6

* * *

C/C=C/C(=C\N)CF
CC/C=C(\C=N)CF	33.5 ± 0.6	+3.8 ± 0.6